Isomers, calculated energies in kJ/mol (electronic energies, gas phase; best shapes found; from a machine-learned potential, ±2 kJ/mol)

isomer,energy
CCC/C(=N\CC)C(C)C,0
CCN(C)[C@H]1CCC[C@H]1C,6
C/C=C(\CCC)N(C)CC,50

---

isomer,energy
CCP=C=CCSN,0
CCPC#CCSN,7
CCPC=C=CSN,16
CCP1=CC=1CSN,18